Loss of acetaldehyde: 10 computed examples (gas phase, no zero-point energy; products apart; closed-shell steps only; ±3 kJ/mol)

barrier, reaction energy in kJ/mol
CC=C=C(C(C)C)C(C)O → CC=O.CCC#CC(C)C: 178, 59
C=C(Cl)NC(C)O → C=C(N)Cl.CC=O: 203, 59
C/C=C(\SC(C)=O)C(C)C → C=CC(=S)C(C)C.CC=O: 234, 131
C=N[C@@H](OCC)[C@@H](O)Br → C/N=C\C(O)Br.CC=O: 245, 60
C=NP1=[O+]CCOC=1[S-] → C=NP1SC1=O.CC=O: 262, 73
C=NC#CC(C)O → C#CN=C.CC=O: 317, 64
CC=C=C(C(C)C)C(C)O → CC=C=CC(C)C.CC=O: 342, 64
CCOCOC(=O)CCN → CC=O.COC(=O)CCN: 359, 33
CC(O)CCC(=S)N(C)C → CC=O.CCC(=S)N(C)C: 371, 64
C[C@@H](O)[C@](N)(O)CF → CC=O.NC(O)CF: 404, 78